Easiest reactions found, calculated (electronic energies, gas phase; relative to separate molecules; from a machine-learned potential)

# C=CC(=C)C.CC(C)CBr

| product | barrier (kJ/mol) | reaction energy (kJ/mol) | kind |
|---|---|---|---|
| CC(C)=CCC(Br)C(C)C | 223 ± 9 | -91 ± 3 | addition |
| C=C[C@H](C)C[C@H](Br)C(C)C | 359 ± 3 | -83 ± 3 | addition |
| C=C(C)CCC(Br)C(C)C | 365 ± 3 | -90 ± 3 | addition |